Computed reactions, easiest found (gas phase, no zero-point energy; relative to separate molecules; closed-shell steps only; from a machine-learned potential)

COC(Cl)C=O.[SiH3]C1=NC1
→ CO/C(Cl)=C/OC1([SiH3])CN1: activation energy 28.6 ± 0.8 kcal/mol; reaction energy -8.4 ± 0.7 kcal/mol  (addition)
→ CO[C@@H](Cl)CO[C@]1([SiH3])C=N1: activation energy 36.7 ± 0.7 kcal/mol; reaction energy -5.8 ± 0.7 kcal/mol  (addition)
→ CO[C@@H](Cl)CO[C@@]1([SiH3])C=N1: activation energy 39.4 ± 0.7 kcal/mol; reaction energy -6.1 ± 0.7 kcal/mol  (addition)

---

O=C=C1OC2SCN12
→ O=C=C([O-])[N+]1=CSC1: activation energy 21.6 ± 0.6 kcal/mol; reaction energy -6.3 ± 2.1 kcal/mol  (ring opening)
→ [O-]C1=C2OC=[N+]2CS1: activation energy 22.3 ± 0.6 kcal/mol; reaction energy -15.8 ± 0.6 kcal/mol  ([1,4] shift of a group)
→ O=C=C1[N-]C[S+]=CO1: activation energy 22.7 ± 0.7 kcal/mol; reaction energy -1.1 ± 2.1 kcal/mol  (ring opening)
→ [O+]#CC12OC1N2C[S-]: activation energy 30.0 ± 0.6 kcal/mol; reaction energy 23.2 ± 0.6 kcal/mol  ([1,4] shift of a group)

---

CC[C@@](C)(Cl)[C@@H]1C[C@@H]1NC
→ CCC(C)(Cl)/C=C(/C)NC: activation energy 71.3 ± 0.7 kcal/mol; reaction energy -14.4 ± 0.7 kcal/mol
→ C=C(CC(C)(Cl)CC)NC: activation energy 75.7 ± 2.1 kcal/mol; reaction energy -14.5 ± 0.7 kcal/mol

---

C/C=C(/C=O)C(=N)C(C)N
→ C=C/C(C=O)=C(\N)C(C)N: activation energy 44.2 ± 0.7 kcal/mol; reaction energy -3.9 ± 0.7 kcal/mol  ([1,5] hydrogen shift)
→ CC[C@@]1(C=O)N=C1[C@H](C)N: activation energy 70.7 ± 2.1 kcal/mol; reaction energy 19.4 ± 0.7 kcal/mol